Lowest calculated barriers found (gas phase, no zero-point energy; reactants and products apart; closed-shell steps only; machine-learned potential)

Reactions of C=NC(=N)OC.F[C@@]1(Cl)[C@H]2CN21
→ CO/C(N)=N/C[C@]12CN1[C@]2(F)Cl: Ea = 34.9 ± 0.9 kcal/mol, ΔE -33.8 ± 0.8 kcal/mol
→ CO/C(N)=N/C[C@H]1[C@H]2N1[C@]2(F)Cl: Ea = 41.8 ± 0.8 kcal/mol, ΔE -28.2 ± 0.8 kcal/mol
→ COC1=NCN2C[C@@H]2[C@@](F)(Cl)N1: Ea = 55.0 ± 2.2 kcal/mol, ΔE -48.5 ± 0.8 kcal/mol

* * *

Reactions of C[C@@H]1CC[C@@]1(F)CN
→ CC1CC=C1CN.F: Ea = 59.1 ± 0.6 kcal/mol, ΔE 21.6 ± 0.6 kcal/mol
→ CC1CC/C1=C/N.F: Ea = 61.5 ± 0.6 kcal/mol, ΔE 16.4 ± 0.6 kcal/mol
→ CCCC/C(F)=C/N: Ea = 69.5 ± 2.1 kcal/mol, ΔE -2.9 ± 0.6 kcal/mol
→ C=CC(F)(CC)CN: Ea = 70.1 ± 2.1 kcal/mol, ΔE -1.4 ± 0.6 kcal/mol